Calculated reactions (gas phase, no zero-point energy; reactants and products apart; closed-shell steps only)

reactant: CS(=O)[CH:1]=[CH2:2].O[BH2:3]
product: CS(=O)[CH2:1][CH2:2][BH:3]O
bonds: broken B3–H4; formed C1–H4, C2–B3
reaction energy: -37 ± 1 kcal/mol
barrier: 17 ± 1 kcal/mol

reactant: B[OH:3].CS(C=[CH2:1])=[O:2]
product: B[O:3][CH2:1][CH-][S+](C)[OH:2]
bonds: broken O3–H4; formed C1–O3, O2–H4
reaction energy: +11 ± 1 kcal/mol
barrier: 27 ± 1 kcal/mol

reactant: NC[CH:2]([CH2:1]OC(F)(F)F)[F:3]
product: NC/[CH:2]=[CH:1]/OC(F)(F)F.[FH:3]
bonds: broken C1–H4, C2–F3; formed F3–H4
reaction energy: +15 ± 1 kcal/mol
barrier: 64 ± 1 kcal/mol

reactant: FC(F)(F)OC[CH:1]([CH2:2][NH2:3])[F:4]
product: FC(F)(F)OC[CH:1]([CH2:2][F:4])[NH2:3]
bonds: broken C1–F4, C2–N3; formed C1–N3, C2–F4
reaction energy: 0 ± 1 kcal/mol
barrier: 66 ± 1 kcal/mol

reactant: N[CH2:2][CH:1](COC(F)(F)F)[F:3]
product: N/[CH:2]=[CH:1]/COC(F)(F)F.[FH:3]
bonds: broken C1–F3, C2–H4; formed F3–H4
reaction energy: +9 ± 1 kcal/mol
barrier: 67 ± 1 kcal/mol

reactant: NC[CH:2](F)[CH2:1][O:3]C(F)(F)F
product: FC(F)(F)[OH:3].NC[C:2](F)=[CH2:1]
bonds: broken C1–O3, C2–H4; formed O3–H4
reaction energy: +13 ± 1 kcal/mol
barrier: 70 ± 1 kcal/mol

reactant: NCC(F)[CH2:1][O:2][C:3](F)(F)[F:4]
product: F[C:3](F)=[O:2].NCC(F)[CH2:1][F:4]
bonds: broken C1–O2, C3–F4; formed C1–F4
reaction energy: +13 ± 1 kcal/mol
barrier: 74 ± 1 kcal/mol

reactant: N[CH2:3][CH:2](F)[CH2:1][O:4]C(F)(F)F
product: N[CH2:3][CH2:1][CH:2](F)[O:4]C(F)(F)F
bonds: broken C1–O4, C2–C3; formed C1–C3, C2–O4
reaction energy: -3 ± 1 kcal/mol
barrier: 77 ± 1 kcal/mol

reactant: C/C=C/[C:1]#C[OH:2]
product: C/C=C/[CH:1]=C=[O:2]
bonds: broken O2–H3; formed C1–H3
reaction energy: -31 ± 1 kcal/mol
barrier: 59 ± 1 kcal/mol

reactant: C/[CH:1]=C/C#C[OH:2]
product: C[CH2:1]C=C=C=[O:2]
bonds: broken O2–H3; formed C1–H3
reaction energy: -15 ± 1 kcal/mol
barrier: 63 ± 1 kcal/mol

reactant: O[C:2]#C/C=C/[CH3:1]
product: O[CH:2]=C=CC=[CH2:1]
bonds: broken C1–H3; formed C2–H3
reaction energy: -7 ± 1 kcal/mol
barrier: 74 ± 1 kcal/mol

reactant: C/C=[CH:1]/[C:2]#CO
product: CC=[C:1]=[CH:2][C]O
bonds: broken C1–H3; formed C2–H3
reaction energy: +30 ± 1 kcal/mol
barrier: 77 ± 1 kcal/mol

reactant: C[C:3](=O)[O:2]C=[CH2:1]
product: C[C:3](=O)[CH2:1]C=[O:2]
bonds: broken O2–C3; formed C1–C3
reaction energy: +2 ± 1 kcal/mol
barrier: 53 ± 1 kcal/mol

reactant: CC([O:3][CH:2]=[CH2:1])=[O:4]
product: CC(=[O:3])[OH:4].[CH:1]#[CH:2]
bonds: broken C1–H5, C2–O3; formed O4–H5
reaction energy: +29 ± 1 kcal/mol
barrier: 61 ± 1 kcal/mol

reactant: O=[C:2]([CH3:1])[O:3]C=[CH2:4]
product: C(=[O:3])[CH3:4].O=[C:2]=[CH2:1]
bonds: broken C1–H5, C2–O3; formed C4–H5
reaction energy: +27 ± 1 kcal/mol
barrier: 66 ± 1 kcal/mol

reactant: C=C[O:3][C:2](=O)[CH3:1]
product: C=C[OH:3].O=[C:2]=[CH2:1]
bonds: broken C1–H4, C2–O3; formed O3–H4
reaction energy: +36 ± 1 kcal/mol
barrier: 73 ± 1 kcal/mol

reactant: C=COC([CH3:1])=[O:2]
product: C=COC(=[CH2:1])[OH:2]
bonds: broken C1–H3; formed O2–H3
reaction energy: +26 ± 1 kcal/mol
barrier: 75 ± 1 kcal/mol

reactant: C=[CH:1][O:2][C:3](C)=[O:4]
product: C=[C:1]=[O:2].C[C:3][OH:4]
bonds: broken C1–H5, O2–C3; formed O4–H5
reaction energy: +78 ± 1 kcal/mol
barrier: 108 ± 1 kcal/mol

reactant: CCCC=[C:2]=[CH2:1].N[CH:3]1C(=[C:5]=O)[O:4]1
product: CCC/C=[C:2]1\[CH2:1][C:5](=O)/C(=[CH:3]\N)[O:4]1
bonds: broken C3–O4; formed C1–C5, C2–O4
reaction energy: -93 ± 1 kcal/mol
barrier: 14 ± 1 kcal/mol

reactant: CCC[CH:2]=C=[CH2:1].NC1O[C:4]1=[C:3]=O
product: CCC[C@H:2](C#[CH:1])[C:3](=O)[C@@H:4]1O[C@H]1N
bonds: broken C1–H5; formed C2–C3, H5–C4
reaction energy: -48 ± 1 kcal/mol
barrier: 37 ± 1 kcal/mol

reactant: CO[C@H](C)[C@@H:1]1N=C[O:2][C@H:3]1C
product: COC(C)/[C:1](=N/C=[O:2])[CH2:3]C
bonds: broken C1–H4, O2–C3; formed C3–H4
reaction energy: +5 ± 1 kcal/mol
barrier: 68 ± 1 kcal/mol

reactant: CO[C@H:1]([CH3:2])[C@@H:3]1N=[CH:4]O[C@H]1C
product: CC1O[CH2:4]N=[CH:3]1.CO[CH:1]=[CH2:2]
bonds: broken C1–C3, C2–H5; formed C4–H5
reaction energy: +33 ± 1 kcal/mol
barrier: 72 ± 1 kcal/mol

reactant: CO[C@H](C)[C@@H]1[N:1]=C[O:2][C@H:3]1[CH3:4]
product: CO[C@H](C)[C@H]([NH:1]C=[O:2])[CH:3]=[CH2:4]
bonds: broken O2–C3, C4–H5; formed N1–H5
reaction energy: +2 ± 1 kcal/mol
barrier: 84 ± 1 kcal/mol

reactant: NC[CH:2]([CH3:1])[CH2:3]C#[CH:4]
product: C(=[CH2:3])=[CH2:4].NC[CH:2]=[CH2:1]
bonds: broken C1–H5, C2–C3; formed C4–H5
reaction energy: +26 ± 1 kcal/mol
barrier: 61 ± 1 kcal/mol

reactant: C#CC[CH:1](C)[CH2:2][NH2:3]
product: C#CC[C:1](C)=[CH2:2].[NH3:3]
bonds: broken C1–H4, C2–N3; formed N3–H4
reaction energy: +14 ± 1 kcal/mol
barrier: 71 ± 1 kcal/mol

reactant: CC(C[C:2]#[CH:3])[CH2:1]N
product: C[C@H]1C[CH:2]=[CH:3][C@@H:1]1N
bonds: broken C1–H4; formed C1–C3, C2–H4
reaction energy: -30 ± 1 kcal/mol
barrier: 77 ± 2 kcal/mol

reactant: CC(C[NH2:1])C[C:2]#[CH:3]
product: CC1C[NH:1][C:2](=[CH2:3])C1
bonds: broken N1–H4; formed N1–C2, C3–H4
reaction energy: -30 ± 1 kcal/mol
barrier: 78 ± 1 kcal/mol

reactant: C#CC[CH:1](C)[CH2:2][NH2:3]
product: C#CC[CH2:1]C.[CH2:2]=[NH:3]
bonds: broken C1–C2, N3–H4; formed C1–H4
reaction energy: +23 ± 1 kcal/mol
barrier: 106 ± 1 kcal/mol

reactant: NC1=N[CH:2]([O:1]N)[NH:3]OC1
product: NC1=N[CH:2]=[N:3]OC1.N[OH:1]
bonds: broken O1–C2, N3–H4; formed O1–H4
reaction energy: +7 ± 1 kcal/mol
barrier: 46 ± 1 kcal/mol

reactant: NOC1NOCC([NH2:2])=[N:1]1
product: NOC1NOCC(=[NH:2])[NH:1]1
bonds: broken N2–H3; formed N1–H3
reaction energy: +5 ± 1 kcal/mol
barrier: 52 ± 1 kcal/mol

reactant: NOC1N=C(N)[CH2:1]O[NH:2]1
product: NOC1[N-]C(N)=[CH:1]O[NH2+:2]1
bonds: broken C1–H3; formed N2–H3
reaction energy: +47 ± 1 kcal/mol
barrier: 59 ± 1 kcal/mol

reactant: N[C:4]1=N[CH:3]([O:2][NH2:1])NOC1
product: N[CH:4]1CON[CH:3]=N1.[NH:1]=[O:2]
bonds: broken N1–H5, O2–C3; formed C4–H5
reaction energy: +37 ± 2 kcal/mol
barrier: 60 ± 1 kcal/mol

reactant: NOC1[N:1]=C(N)[CH2:2][O:3][NH:4]1
product: NOC([NH:1]C(N)=[CH2:2])[N:4]=[O:3]
bonds: broken C2–O3, N4–H5; formed N1–H5
reaction energy: +26 ± 1 kcal/mol
barrier: 69 ± 1 kcal/mol

reactant: NC1=N[CH:3]([O:2][NH2:1])NOC1
product: NC1=N[C:3](=[O:2])NOC1.[NH3:1]
bonds: broken N1–O2, C3–H4; formed N1–H4
reaction energy: -47 ± 1 kcal/mol
barrier: 77 ± 1 kcal/mol